[1,3] shift of a group, calculated (gas phase, no zero-point energy; closed-shell steps only)

barrier, reaction energy in kcal/mol
C/[O+]=C\CC(C)(C)C → COC(C)C[C+](C)C: 45.9 ± 0.3, 9.6 ± 0.3
C=C=CN(N)C(C)C → C=C(/C=N/N)C(C)C: 69.0 ± 0.6, -29.1 ± 0.6
C[Si]1(F)NN1C=O → C[Si]1(F)N=CON1: 29.2 ± 0.6, -14.0 ± 0.5
CCC(=O)C(=C=O)N=S → CCC(=O)SN=C=C=O: 34.2 ± 2.1, 15.0 ± 2.1
C=C=C(OCl)C(=O)[C@H]1O[C@@H]1Cl → C=C(Cl)C(=O)C(=O)[C@H]1O[C@@H]1Cl: 29.2 ± 2.2, -63.5 ± 0.8
CNC(=O)C(O)CF → COC(=N)C(O)CF: 76.6 ± 0.6, 18.8 ± 0.6
COC/C=C(\F)CS → C=CC(F)(CS)OC: 66.1 ± 0.6, -8.9 ± 0.6
C=C1CON1S → SCC1=NOC1: 37.5 ± 2.0, -19.0 ± 0.4
OC1(O)OCC=C1Cl → OC1=C(Cl)C(O)CO1: 65.0 ± 0.6, 7.9 ± 0.6
CC(O)(O)C#CN=C=O → CC(O)=C=C(O)N=C=O: 55.6 ± 0.6, -6.9 ± 0.6
CSC1=NC(Cl)CS1 → CN1C(=S)SCC1Cl: 64.9 ± 0.6, -6.1 ± 0.6
CC(=C=C=O)C(=O)Cl → CC(=C=O)C(Cl)=C=O: 48.0 ± 2.1, 6.7 ± 0.6
N#CC1=C(Br)[C@]2(Br)O[C@H]12 → N#C[C@]12O[C@H]1C(Br)=C2Br: 18.6 ± 0.6, 1.7 ± 0.6
O=C[C@]12C[C@H](C=C1S)O2 → O=CC1=C(S)[C@@H]2O[C@@H]2C1: 33.4 ± 2.1, -27.1 ± 0.6
C=C1CB(CCC)CC(=O)O1 → CCCB1CC(=O)CC(=O)C1: 50.7 ± 0.8, -6.8 ± 0.8